Computed reactions, easiest found (gas phase, no zero-point energy; products apart; closed-shell steps only)

From C=C(C)C/C(=N\CC1CO1)OC
1. C=C(C)C/C(=N\CCC=O)OC; energy change -22.4 ± 0.8 kcal/mol, Ea = 60.2 ± 2.2 kcal/mol
2. C=C(C)C/C(=N\CC(C)=O)OC; energy change -28.2 ± 0.8 kcal/mol, Ea = 61.9 ± 2.2 kcal/mol
3. C=C(C)C/C(=N\C=C/CO)OC; energy change -14.2 ± 0.8 kcal/mol, Ea = 62.4 ± 0.8 kcal/mol
4. C=C(C)C[C]NCC1CO1.C=O; energy change 58.2 ± 0.8 kcal/mol, Ea = 81.6 ± 0.8 kcal/mol

From C=C1CC1C(N)=S
1. C=C1CC1C(=N)S; energy change 11.8 ± 0.5 kcal/mol, Ea = 39.2 ± 0.5 kcal/mol
2. C#CC/C=C(\N)S; energy change 14.5 ± 0.5 kcal/mol, Ea = 49.8 ± 0.5 kcal/mol
3. C=CCC1SC1=N; energy change 1.2 ± 0.5 kcal/mol, Ea = 59.3 ± 0.5 kcal/mol
4. C=C(C)C1SC1=N; energy change -2.8 ± 0.5 kcal/mol, Ea = 59.4 ± 0.5 kcal/mol
5. C=C1C/C1=C(/N)S; energy change 23.5 ± 0.5 kcal/mol, Ea = 60.3 ± 0.5 kcal/mol
6. N[C@H]1SCC2=C[C@@H]21; energy change 27.9 ± 0.5 kcal/mol, Ea = 76.7 ± 0.5 kcal/mol

From C=C[C@@H]1C[C@@H](OC)C1
1. C=C(C/C=C\C)OC; energy change -9.4 ± 0.3 kcal/mol, Ea = 57.0 ± 0.3 kcal/mol
2. CO[C@@H]1C[C@H]2C[C@H]2C1; energy change -14.2 ± 0.3 kcal/mol, Ea = 75.4 ± 2.0 kcal/mol

From CO/C(CC=O)=N/CCCl
1. CO[C@]1(/N=C\CCl)C[C@H]1O; energy change 30.7 ± 0.7 kcal/mol, Ea = 55.1 ± 0.7 kcal/mol
2. C=C/N=C(\CC=O)OC.Cl; energy change 15.3 ± 0.7 kcal/mol, Ea = 61.7 ± 0.7 kcal/mol
3. C=C(/N=C/CCl)OC.C=O; energy change 35.3 ± 0.7 kcal/mol, Ea = 64.0 ± 0.7 kcal/mol
4. COC1(/N=C/CCl)CCO1; energy change 20.9 ± 0.7 kcal/mol, Ea = 64.9 ± 0.7 kcal/mol
5. C=C(/N=C\CCl)OC.C=O; energy change 39.7 ± 0.7 kcal/mol, Ea = 72.3 ± 0.7 kcal/mol
6. C=N/C(=C/C=O)OC.CCl; energy change 30.4 ± 0.7 kcal/mol, Ea = 76.7 ± 0.7 kcal/mol
7. C=N/C(=C\C=O)OC.CCl; energy change 26.9 ± 0.7 kcal/mol, Ea = 79.7 ± 0.7 kcal/mol
8. OC1CO/C(=N/CCCl)C1; energy change -8.7 ± 0.7 kcal/mol, Ea = 83.8 ± 0.7 kcal/mol
9. C=O.O=CC[C]NCCCl; energy change 60.4 ± 0.7 kcal/mol, Ea = 87.9 ± 0.7 kcal/mol

From CCOC(=C=O)CCN
1. C=C.NCCC(=O)C=O; energy change -2.2 ± 0.7 kcal/mol, Ea = 45.7 ± 0.6 kcal/mol
2. CCC(=O)C(=O)CCN; energy change -36.5 ± 0.6 kcal/mol, Ea = 54.1 ± 2.1 kcal/mol
3. CC=O.NCCC#CO; energy change 24.6 ± 0.7 kcal/mol, Ea = 64.7 ± 0.6 kcal/mol
4. C=CN.CCOC#CO; energy change 51.6 ± 0.6 kcal/mol, Ea = 69.0 ± 0.6 kcal/mol
5. C=N.CCOC(C)=C=O; energy change 21.4 ± 0.7 kcal/mol, Ea = 103.8 ± 0.6 kcal/mol

From OC1(Br)CNCCCS1
1. Br.O=C1CNCCCS1; energy change 3.5 ± 0.7 kcal/mol, Ea = 29.1 ± 0.6 kcal/mol
2. O=C(Br)CNCCCS; energy change 0.4 ± 0.6 kcal/mol, Ea = 43.4 ± 0.6 kcal/mol
3. CNCCCSC(=O)Br; energy change -3.6 ± 0.6 kcal/mol, Ea = 80.5 ± 0.7 kcal/mol
4. C=CCNCC(O)(S)Br; energy change 17.2 ± 0.6 kcal/mol, Ea = 81.5 ± 0.6 kcal/mol
5. OSC1(Br)CCCNC1; energy change 3.8 ± 0.6 kcal/mol, Ea = 91.9 ± 0.7 kcal/mol

From C[C@H](F)[C@H](P)C(C)(C)C
1. C=CC(P)C(C)(C)C.F; energy change 12.6 ± 0.6 kcal/mol, Ea = 55.7 ± 0.6 kcal/mol
2. C/C=C(\P)C(C)(C)C.F; energy change 11.2 ± 0.6 kcal/mol, Ea = 57.3 ± 0.6 kcal/mol
3. C=C(C)C.CC(F)CP; energy change 17.9 ± 0.6 kcal/mol, Ea = 104.0 ± 0.6 kcal/mol

From CO/C(Cc1ccncc1)=N/CCl
1. C=N/C(=C\c1ccncc1)OC.Cl; energy change 24.3 ± 0.9 kcal/mol, Ea = 42.0 ± 0.9 kcal/mol
2. CO[C@]1(/N=C/Cl)C[C@]12C=CN=CC2; energy change 47.7 ± 0.9 kcal/mol, Ea = 63.3 ± 0.9 kcal/mol